Calculated relative energies of isomers, kcal/mol (electronic energies, gas phase; best shapes found; machine-learned potential, ±0.6 kcal/mol)

C=CC(=N)C#CN < N=C=CC1=CCN1 < N=C=C=C1CCN1 < N=C=C=C=CCN < NC#CC1=CCN1 < NC=C=C1C=CN1
0.0, 6.0, 8.9, 15.6, 19.3, 20.1

C=C/C(C)=C(\C)N=C=O < C=C(N=C=O)C1(C)CC1 < C=C1CCC1(C)N=C=O < CC1(N=C=O)CC12CC2
0.0, 10.5, 10.6, 27.1

C=C(/C(C)=C\C(N)=O)P(C)Cl < CC1=CC(=N)OP(C)C1(C)Cl < C=C1C=C(N)OP(C)C1(C)Cl < C=C1CC(=N)OP(C)C1(C)Cl < C=C(C=C=N)C(C)(Cl)P(C)O < CP1O[C@]2(N)C=C(C2)[C@@]1(C)Cl < C=C1C=C([NH-])[OH+]P(C)C1(C)Cl
0.0, 4.1, 7.5, 9.6, 33.5, 59.8, 66.6

C=CC(=C)NC < CN=C1CCC1 < CCC=C=NC < CNC1=CCC1
0.0, 3.5, 7.4, 8.8

CNP(C)C1=NOCC1C < CNP(C)ON=C=C(C)C < CNP(C)C(N=O)=C(C)C
0.0, 11.4, 26.5

CC[C@H]1C[Si@@H](C)C[C@H]1[SiH3] < CC[C@H]1C[SiH2]CC[C@@H]1[SiH3] < CC[C@H]1C[SiH2]C[C@]1(C)[SiH3] < C=C([SiH3])C(CC)C[SiH2]C
0.0, 8.0, 9.7, 21.0